Calculated reaction path (gas phase, electronic energies; ±0.7 kcal/mol)

CCC(F)C(N=O)N=O → C/C=C/F.O=N/C=N/O

Start (Å)
C -0.2 1.7 0.8
C 0.9 0.6 0.6
C 0.3 -0.8 0.4
F 1.4 -1.7 0.3
C -0.5 -0.9 -0.9
N -1.0 -2.3 -1.0
O -1.8 -2.5 -0.2
N 0.4 -0.6 -2.1
O 0.3 0.5 -2.5
H -0.7 1.9 -0.1
H -0.9 1.4 1.6
H 0.3 2.6 1.2
H 1.6 0.9 -0.2
H 1.5 0.5 1.5
H -0.3 -1.1 1.2
H -1.3 -0.2 -0.9

Saddle point (Å), 44.3 kcal/mol above the start
C -0.2 1.6 1.2
C 0.8 0.5 0.7
C 0.3 -0.8 0.6
F 1.2 -1.8 0.6
C -0.5 -0.8 -1.4
N -1.0 -2.2 -1.5
O -2.0 -2.3 -0.9
N 0.6 -0.6 -2.0
O 1.0 0.7 -1.9
H -1.2 1.4 0.8
H -0.2 1.6 2.3
H 0.2 2.6 0.9
H 1.0 0.8 -0.5
H 1.8 0.6 1.0
H -0.7 -1.1 0.9
H -1.2 -0.0 -1.1

Product (Å), +5.9 kcal/mol from the start
C -0.4 2.4 1.9
C 0.3 1.2 1.3
C -0.2 -0.0 1.5
F 0.5 -1.1 1.0
C 0.0 -1.8 -2.3
N -0.7 -2.3 -3.4
O -1.7 -2.9 -3.1
N 1.1 -1.1 -2.6
O 1.8 -0.6 -1.6
H -1.3 2.1 2.4
H 0.2 2.9 2.6
H -0.7 3.1 1.1
H 1.3 -0.9 -0.7
H 1.2 1.3 0.7
H -1.1 -0.3 2.1
H -0.3 -2.0 -1.3

Bond lengths, start to saddle to product (Å; atoms in order): C2–H13 1.09, 1.28, 3.11; C3–C5 1.53, 2.16, 4.20; O9–H13 2.62, 1.31, 0.97